Easiest calculated reactions found for Cl[SiH2]Cc1ccccc1, by partner (electronic energies, gas phase; reactants and products apart; closed-shell steps only; ±0.9 kcal/mol)

barrier and reaction energy in kcal/mol
borane → BC1C=C(C[SiH2]Cl)C=CC1   12   -1
boron trifluoride → FB(F)Cl.F[SiH2]Cc1ccccc1   26   +7
cyclopentadiene → Cl[Si@@H](Cc1ccccc1)[C@H]1C=CCC1   27   -29
1-methoxybutadiene → CO/C=C\[C@@H]1C[C@H]2C=C[C@]1(C[SiH2]Cl)C=C2   34   +6
2-methoxybutadiene → C=C(OC)[C@@H]1C[C@]2(C[SiH2]Cl)C=C[C@H]1C=C2   38   +7
methyl vinyl ether → CO[C@@H]1C[C@H]2C=C[C@]1(C[SiH2]Cl)C=C2   42   +3
ethanol → CC.O[SiH](Cl)Cc1ccccc1   66   -47